Calculated reactions, lowest barriers found (gas phase, electronic energies; products apart)

Reactions of CO/C=C/O[Si](C)(C)C
  COC(C=O)[Si](C)(C)C   Ea = 49.0 ± 0.7 kcal/mol   energy change 16.6 ± 0.6 kcal/mol
  CO/[C-]=C/[OH+][Si](C)(C)C   Ea = 80.1 ± 0.6 kcal/mol   energy change 79.1 ± 0.6 kcal/mol

---

Reactions of CC(CO)OC#N
  C=CCO.N=C=O   Ea = 34.1 ± 0.5 kcal/mol   energy change -2.6 ± 0.5 kcal/mol
  C/C=C\O.N=C=O   Ea = 35.3 ± 0.5 kcal/mol   energy change -8.3 ± 0.5 kcal/mol
  C/C=C\O.N#CO   Ea = 54.6 ± 0.5 kcal/mol   energy change 16.4 ± 0.5 kcal/mol
  CC1COC(=N)O1   Ea = 56.6 ± 0.5 kcal/mol   energy change -18.9 ± 0.5 kcal/mol
  C=O.CCOC#N   Ea = 101.7 ± 0.5 kcal/mol   energy change 22.0 ± 0.5 kcal/mol

---

Reactions of N#CSN1CP1
  C=[N+]([PH-])SC#N   Ea = 28.5 ± 0.4 kcal/mol   energy change 19.2 ± 0.5 kcal/mol
  C1=NP1.N=C=S   Ea = 39.0 ± 0.4 kcal/mol   energy change 4.4 ± 0.4 kcal/mol

---

Reactions of CC1(Cl)[CH-][O+]=[Si](F)C1
  CC1=CO[Si](F)(Cl)C1   Ea = 6.4 ± 2.1 kcal/mol   energy change -85.5 ± 2.1 kcal/mol